Easiest reactions found, calculated (gas phase, electronic energies; reactants and products apart; closed-shell steps only)

NC#CC(S)=C=S

| product | barrier (kJ/mol) | reaction energy (kJ/mol) |
|---|---|---|
| [NH2+]=C=C1C([S-])=C1S | 103 ± 2 | 87 ± 2 |
| [NH2+]=C=CC1=C([S-])S1 | 191 ± 2 | 55 ± 2 |
| NC#CC(=S)C=S | 192 ± 9 | -35 ± 2 |
| NC=C=C1SC1=S | 202 ± 2 | -9 ± 2 |
| N=C=C1C(S)=C1S | 206 ± 2 | 114 ± 2 |

ClC1(Br)C=NC1.O=C1CN=C1Br

| product | barrier (kJ/mol) | reaction energy (kJ/mol) |
|---|---|---|
| Cl[C@]1(Br)C=N[C@H]1O[C@H]1CN=C1Br | 189 ± 4 | -26 ± 4 |
| Cl[C@]1(Br)C=N[C@@H]1O[C@H]1CN=C1Br | 191 ± 4 | -25 ± 4 |

CCC(O)C(N)(CC)CC

| product | barrier (kJ/mol) | reaction energy (kJ/mol) |
|---|---|---|
| CCC(N)CC.CCC=O | 391 ± 3 | 56 ± 3 |
| CC.CCC(=N)C(O)CC | 413 ± 3 | 47 ± 3 |
| CC[C@H]1CC[C@@]1(N)CC.O | 427 ± 9 | 58 ± 3 |